Computed reactions, easiest found (electronic energies, gas phase; relative to separate molecules; products apart, ions in contact; closed-shell steps only; ±0.8 kcal/mol)

**C#C[C@H]1O[C@@H]1N.OP1#CC=N1**

| product | barrier (kcal/mol) | reaction energy (kcal/mol) |
|---|---|---|
| N[C@H]1OC1=C=C[C@H]1[C@@H]2N1P2O | 23.9 | -46.5 |

**BrCCC1=NC1.N=CC1(Cl)CS1**

| product | barrier (kcal/mol) | reaction energy (kcal/mol) |
|---|---|---|
| Cl[C@]1(CN[C@@]2(CCBr)C=N2)CS1 | 26.2 | -15.1 |
| C1=NC1.ClC1(/C=N/CCBr)CS1 | 97.4 | +8.5 |

**O=NCC[O+](P)[BH-]1CC(O)(F)C1**

| product | barrier (kcal/mol) | reaction energy (kcal/mol) |
|---|---|---|
| O=NCCCC(O)(F)CBOP | 56.3 | -62.9 |

**C/C(CO)=N\C(Br)Br**

| product | barrier (kcal/mol) | reaction energy (kcal/mol) |
|---|---|---|
| Br.C=C(CO)/N=C/Br | 37.2 | +19.9 |
| CC1(NC(Br)Br)CO1 | 50.7 | +13.7 |
| C/C(=C\O)NC(Br)Br | 67.1 | +3.2 |

**CN/C=C(\C)C(C)(O)Br**

| product | barrier (kcal/mol) | reaction energy (kcal/mol) |
|---|---|---|
| Br.CN/C=C(\C)C(C)=O | 9.0 | +4.4 |
| Br.C=C(O)/C(C)=C/NC | 22.0 | +18.4 |
| C/[NH+]=C/C(C)C(C)=O.[Br-] | 56.8 | -3.5 |

**CCC(=S)C(C)ON(C)CC**

| product | barrier (kcal/mol) | reaction energy (kcal/mol) |
|---|---|---|
| C=NCC.CCC(=S)C(C)O | 57.7 | -18.5 |
| C/C=N\C.CCC(=S)C(C)O | 61.5 | -18.9 |
| CC/C(S)=C(/C)ON(C)CC | 64.5 | +2.3 |
| C/C=N/C.CCC(=S)C(C)O | 73.2 | -22.5 |